Computed reactions, easiest found (electronic energies, gas phase; products apart; closed-shell steps only)

# CC[C@H]1[BH2-][NH2+][C@]1(C=N)CC

| product | barrier (kJ/mol) | reaction energy (kJ/mol) | kind |
|---|---|---|---|
| CC.CCC1[BH2-][NH+]=C1C=N | 412 ± 3 | +102 ± 3 | loss of ethane |
| BN/C(C=N)=C/CC.CC | 476 ± 3 | -12 ± 3 | loss of ethane |
| C=C.CCC1(C=N)C[BH2-][NH2+]1 | 507 ± 3 | +104 ± 3 | loss of ethylene |


# CCN(N)/C(C)=C(/C)F

| product | barrier (kJ/mol) | reaction energy (kJ/mol) | kind |
|---|---|---|---|
| C/C(=N\N)C(C)F.C=C | 224 ± 3 | +27 ± 3 | loss of ethylene |
| C/C=N\C(C)=C(\C)F.N | 302 ± 3 | -63 ± 3 | loss of ammonia |
| C=C=C(C)N(N)CC.F | 303 ± 3 | +96 ± 3 | loss of hydrogen fluoride |


# CC[C@]1(O)C[C@@H]1S

| product | barrier (kJ/mol) | reaction energy (kJ/mol) | kind |
|---|---|---|---|
| C=C(O)CC.C=S | 227 ± 2 | +68 ± 2 |  |
| CCC(C)(O)C=S | 245 ± 2 | -52 ± 2 |  |
| CCC(=O)CCS | 249 ± 9 | -90 ± 2 |  |
| CCC(=O)C(C)S | 263 ± 9 | -97 ± 2 |  |
| CCC1=C(S)C1.O | 329 ± 2 | +138 ± 2 | loss of water |
| C/C=C1\CC1S.O | 337 ± 2 | +96 ± 2 | loss of water |
| CCC1=CC1S.O | 341 ± 2 | +144 ± 2 | loss of water |
| CC[C@@]1(S)C[C@H]1O | 418 ± 2 | +6 ± 2 |  |


# CC(O)OP(C)CC#N

| product | barrier (kJ/mol) | reaction energy (kJ/mol) | kind |
|---|---|---|---|
| CC=O.CP(O)CC#N | 196 ± 3 | +45 ± 3 | loss of acetaldehyde |
| C=COP(C)CC#N.O | 288 ± 3 | +90 ± 3 | loss of water |
| CC(O)OP(C)C=C=N | 365 ± 3 | +96 ± 3 |  |
| C.CP(CC#N)OC=O | 375 ± 3 | +8 ± 3 | loss of methane |


# C[C@H]1C[C@@H]2O[C@]2(C)C1

| product | barrier (kJ/mol) | reaction energy (kJ/mol) | kind |
|---|---|---|---|
| C=C1C[C@@H](C)C[C@@H]1O | 248 ± 1 | -17 ± 1 |  |
| CC1=C[C@@H](C)C[C@@H]1O | 258 ± 1 | -32 ± 1 |  |
| C[C@H]1C=C[C@](C)(O)C1 | 265 ± 1 | -32 ± 1 |  |
| C[C@H]1CC(=O)[C@H](C)C1 | 268 ± 8 | -86 ± 1 |  |


# C[C@]1(CCl)CC[C@H]1O

| product | barrier (kJ/mol) | reaction energy (kJ/mol) | kind |
|---|---|---|---|
| C[C@]1(Cl)CCC[C@H]1O | 212 ± 2 | -89 ± 2 |  |
| CCC(C)(C=O)CCl | 328 ± 2 | -48 ± 2 |  |
| CC(CCl)CCC=O | 332 ± 2 | -40 ± 2 |  |


# CNCCCC=O

| product | barrier (kJ/mol) | reaction energy (kJ/mol) | kind |
|---|---|---|---|
| CN1CCCC1O | 114 ± 2 | -33 ± 2 |  |
| C=NCCCCO | 200 ± 2 | +21 ± 2 |  |
| C=CNC.C=CO | 272 ± 2 | +114 ± 2 |  |
| CNC1CCCO1 | 280 ± 2 | -14 ± 2 |  |
| C=CCC=O.CN | 281 ± 2 | +86 ± 2 | loss of methylamine |
| CNCC/C=C/O | 295 ± 2 | +40 ± 2 | [1,3] hydrogen shift |
| [CH2-][NH+](C=O)CCC | 383 ± 2 | +297 ± 2 |  |


# C/C=C1\C=CC1(F)P

| product | barrier (kJ/mol) | reaction energy (kJ/mol) | kind |
|---|---|---|---|
| CC=C=C/C=C(/F)P | 140 ± 2 | +8 ± 2 | ring opening |
| C/C=C1\C=CC1=P.F | 216 ± 2 | +28 ± 2 | loss of hydrogen fluoride |
| CC(P)C1=CC=C1F | 276 ± 9 | +144 ± 2 | [1,5] shift of a group |
| C=CC1=CCC1(F)P | 337 ± 2 | -13 ± 2 | [1,5] hydrogen shift |